Calculated start, saddle point and product (gas phase, no zero-point energy; ±1.4 kcal/mol)

C=C1O[C@H](C)[C@H](Cl)N1O → C[C@H]1OC(CO)=N[C@H]1Cl ([1,3] shift of a group)

Reactant (Å):
C -0.627 0.510 2.408
C -0.261 0.351 1.142
O -0.311 1.328 0.194
C 0.224 0.820 -1.043
C -0.902 0.479 -1.990
C 1.058 -0.365 -0.554
Cl 1.329 -1.634 -1.760
N 0.232 -0.830 0.534
O 0.967 -1.614 1.444
H -1.003 1.462 2.739
H -0.539 -0.313 3.094
H 0.864 1.597 -1.456
H -1.508 -0.329 -1.586
H -0.513 0.177 -2.960
H -1.526 1.360 -2.119
H 2.044 -0.062 -0.202
H 0.615 -2.498 1.305

Transition state (Å), 45.7 kcal/mol above it:
C -0.885 0.154 2.213
C -0.345 0.048 0.934
O -0.290 1.152 0.137
C 0.165 0.684 -1.151
C -1.016 0.586 -2.085
C 0.842 -0.647 -0.768
Cl 0.698 -1.920 -2.000
N 0.220 -1.043 0.483
O 1.612 -0.607 2.350
H -1.260 1.099 2.571
H -0.924 -0.730 2.823
H 0.899 1.403 -1.510
H -1.726 -0.157 -1.724
H -0.697 0.302 -3.085
H -1.510 1.555 -2.131
H 1.909 -0.520 -0.602
H 2.450 -0.921 2.733

Product (Å), at -43.4 kcal/mol:
C -0.521 -0.020 2.386
C -0.087 -0.190 0.964
O -0.544 0.713 0.075
C 0.239 0.490 -1.121
C -0.607 0.706 -2.344
C 0.853 -0.897 -0.865
Cl 0.004 -2.231 -1.720
N 0.719 -1.096 0.566
O 0.454 0.699 3.120
H -1.435 0.565 2.422
H -0.701 -1.006 2.816
H 1.058 1.212 -1.084
H -1.465 0.042 -2.339
H -0.019 0.504 -3.238
H -0.948 1.738 -2.377
H 1.885 -0.966 -1.188
H 1.258 0.175 3.118

Bond lengths, start to saddle to product (Å; atoms in order): N8–O9 1.41, 2.37, 3.13; C1–O9 2.82, 2.61, 1.42